Computed barriers for different R in [R]C(N)(O)CCN (loss of ammonia) (gas phase, electronic energies; products apart; lowest routes found; from a machine-learned potential)

R = methylsulfonyl: CS(=O)(=O)C(N)(O)CCN → CS(=O)(=O)C(=O)CCN.N

| R | barrier (kcal/mol) | reaction energy (kcal/mol) |
|---|---|---|
| methylsulfonyl | 43.6 ± 0.7 | 17.2 ± 0.7 |
| methoxymethyl | 44.5 ± 0.6 | 10.5 ± 0.6 |
| phenyl | 39.2 ± 0.8 | 4.1 ± 0.8 |
| 2-furyl | 42.3 ± 0.8 | 8.5 ± 0.8 |
| H | 41.7 ± 0.4 | 12.5 ± 0.4 |
| propynyl | 40.5 ± 0.6 | 5.4 ± 0.6 |